Substituent effects on [R]CSC(=O)C[SiH3] ([1,3] hydrogen shift), calculated (electronic energies, gas phase; closed-shell steps only; lowest routes found; from a machine-learned potential, ±0.6 kcal/mol)

R = mercapto: O=C(C[SiH3])SCS → O/C(=C\[SiH3])SCS

barrier, reaction energy (kcal/mol)
R = H, 63, +19
R = oxiranyl, 64, +15
R = 2-furyl, 64, +19
R = carbamoyl, 65, +16
R = aminomethyl, 65, +19
R = mercapto, 65, +19